Easiest reactions found, calculated (gas phase, no zero-point energy; relative to separate molecules)

Start: C=C(N)C=O.CCPC(C)=O
  C=C(OC(C)(N)C=O)PCC   Ea = 37.3 ± 0.8 kcal/mol, ΔE = 5.0 ± 0.8 kcal/mol  (addition)
  C=C(C=O)NC(C)(O)PCC   Ea = 43.6 ± 0.8 kcal/mol, ΔE = -5.2 ± 0.8 kcal/mol  (addition)
  CCPC(C)OCC(N)=C=O   Ea = 59.0 ± 0.8 kcal/mol, ΔE = 16.9 ± 0.8 kcal/mol  (addition)
  CC(=O)PCCC/C(N)=C\O   Ea = 61.3 ± 0.8 kcal/mol, ΔE = -4.3 ± 0.8 kcal/mol  (addition)
  C=C(N)COP(CC)C(C)=O   Ea = 70.8 ± 2.2 kcal/mol, ΔE = -18.7 ± 0.8 kcal/mol  (addition)